Loss of hydrogen, calculated barrier (gas phase, no zero-point energy; closed-shell steps only; machine-learned potential)

barrier in kcal/mol
[BH3-][SH+]CS(C)(=O)=O | BSCS(C)(=O)=O.[H][H] | 22 ± 1
CNCCN(C)S | C=[N+]([S-])CCNC.[H][H] | 51 ± 1
CC1C(O)=C1S | CC1C(=O)C1=S.[H][H] | 51 ± 1
C/C=C(/C)N=N | Cc1cc[nH]n1.[H][H] | 91 ± 2
C/N=C(\S)[C@@H](CSC)[C@H](O)F | C=NC(=S)[C@@H](CSC)[C@H](O)F.[H][H] | 54 ± 1
C/C(CF)=C(/C)C[SiH3] | CC1=C(CF)C[SiH2]C1.[H][H] | 77 ± 1